Calculated reactions (electronic energies, gas phase; relative to the pair in contact; products in contact)

C=C[CH2:1]C1=CC(=O)NC1=O.C[S-:2]>>C=C/[CH:1]=C1/C=C([O-])NC1=O.C[SH:2]
broken C1-H3; formed H3-S2
energy change -14.9 ± 0.8 kcal/mol; barrier 2.1 ± 0.8 kcal/mol


CC1=CC(=O)[NH:1]C1=O.C[S-:2]>>CC1=CC([O-])=[N:1]C1=O.C[SH:2]
broken N1-H3; formed H3-S2
energy change -3.4 ± 0.7 kcal/mol; barrier 1.2 ± 0.7 kcal/mol

C[C:1]1=CC(=O)NC1=O.C[S-:2]>>C[C:1]1([S:2]C)C=C([O-])NC1=O
formed C1-S2
energy change -5.1 ± 0.7 kcal/mol; barrier 2.2 ± 0.7 kcal/mol


C[S-:2].O=C1C=C(C(=O)[NH2:1])C(=O)N1>>C[SH:2].O=C1C=C(C([O-])=[NH:1])C(=O)N1
broken N1-H3; formed H3-S2
energy change +8.6 ± 0.8 kcal/mol; barrier 8.9 ± 0.8 kcal/mol


C[S-:2].O=C1C=C([CH:1]2CO2)C(=O)N1>>C[SH:2].O=C1NC([O-])=C/C1=[C:1]1/CO1
broken C1-H3; formed H3-S2
energy change +2.7 ± 0.8 kcal/mol; barrier 10.3 ± 0.8 kcal/mol

C[S-:3].O=C1C=C(C2CO2)[C:1](=O)[NH:2]1>>C[S:3][C:1](=O)/C(=C\C([O-])=[NH:2])C1CO1
broken C1-N2; formed C1-S3
energy change +7.7 ± 0.9 kcal/mol; barrier 10.4 ± 0.9 kcal/mol

C[S-:3].O=C1C=C([CH:1]2C[O:2]2)C(=O)N1>>C[S:3][CH:1](C[O-:2])C1=CC(=O)NC1=O
broken C1-O2; formed C1-S3
energy change -18.3 ± 0.8 kcal/mol; barrier 28.5 ± 2.2 kcal/mol


C[S-:2].O=C1C=C(C2CC2)C(=O)[NH:1]1>>C[SH:2].O=C1C(C2CC2)=CC([O-])=[N:1]1
broken N1-H3; formed H3-S2
energy change -3.6 ± 0.8 kcal/mol; barrier 1.1 ± 0.8 kcal/mol

C[S-:2].O=C1C=C(C2CC2)C(=O)[NH:1]1>>C[S:2][NH+:1]1C([O-])=CC(C2CC2)=C1[O-]
formed N1-S2
energy change +51.7 ± 0.8 kcal/mol; barrier 61.0 ± 2.2 kcal/mol


C#[C:1]CC1=CC(=O)NC1=O.C[S-:2]>>[CH-]=[C:1](CC1=CC(=O)NC1=O)[S:2]C
formed C1-S2
energy change +10.2 ± 0.8 kcal/mol; barrier 14.1 ± 0.8 kcal/mol


CC(C)[C:1]1=CC(=O)NC1=O.C[S-:2]>>CC(C)[C:1]1([S:2]C)C=C([O-])NC1=O
formed C1-S2
energy change -5.9 ± 0.8 kcal/mol; barrier 0.6 ± 0.8 kcal/mol

CC(C)C1=CC(=O)[NH:1]C1=O.C[S-:2]>>CC(C)C1=CC([O-])=[N:1]C1=O.C[SH:2]
broken N1-H3; formed H3-S2
energy change -4.0 ± 0.8 kcal/mol; barrier 1.6 ± 0.8 kcal/mol

CC(C)C1=[CH:1]C(=O)NC1=O.C[S-:2]>>CC(C)C1=C([O-])NC(=O)[CH:1]1[S:2]C
formed C1-S2
energy change -3.9 ± 0.8 kcal/mol; barrier 2.7 ± 0.8 kcal/mol

CC(C)C1=CC(=O)[NH:2][C:1]1=O.C[S-:3]>>CC(C)/C(=C/C([O-])=[NH:2])[C:1](=O)[S:3]C
broken C1-N2; formed C1-S3
energy change +18.3 ± 0.8 kcal/mol; barrier 19.9 ± 0.8 kcal/mol


C[S-:2].O=C1C=CC(=O)[NH:1]1>>C[SH:2].O=C1C=CC([O-])=[N:1]1
broken N1-H3; formed H3-S2
energy change -3.9 ± 0.6 kcal/mol; barrier 1.0 ± 0.6 kcal/mol


C=[O+:2][CH3:3].O=C1NC(=[O:1])C=C1S>>C=[O:2].O=C1[NH+]=C([O:1][CH3:3])C=C1S
broken O2-C3; formed O1-C3
energy change -9.4 ± 0.8 kcal/mol; barrier 48.8 ± 0.8 kcal/mol


C=[O+:2][CH3:3].O=C1NC(=[O:1])C=C1C1CC1>>C=[O:2].O=C1[NH+]=C([O:1][CH3:3])C=C1C1CC1
broken O2-C3; formed O1-C3
energy change -14.8 ± 0.9 kcal/mol; barrier 9.2 ± 0.9 kcal/mol


NCC1=CC(=O)[NH:1]C1=O.[O-]N=[O:2]>>NCC1=CC([O-])=[N:1]C1=O.O=N[OH:2]
broken N1-H3; formed H3-O2
energy change -0.9 ± 0.8 kcal/mol; barrier 0.6 ± 0.8 kcal/mol


C#CC[C:1]1=CC(=O)NC1=O.[O-]N=[O:2]>>C#CC[C:1]1([O:2]N=O)C=C([O-])NC1=O
formed C1-O2
energy change +9.6 ± 0.9 kcal/mol; barrier 11.2 ± 0.9 kcal/mol

C#[C:3][CH2:2][C:1]1=CC(=O)NC1=O.[O-]N=[O:4]>>C#[C:3][C:1]1([CH2:2][O:4]N=O)C=C([O-])NC1=O
broken C2-C3; formed C1-C3, C2-O4
energy change +15.5 ± 0.9 kcal/mol; barrier 57.1 ± 0.9 kcal/mol